Addition, calculated (gas phase, electronic energies; relative to separate molecules; closed-shell steps only; machine-learned potential)

(reaction energy, barrier; kJ/mol)
C=C/C=N/C.C=CC=C | C=CCCC(C=C)N=C | -61 ± 3 | 154 ± 3
C=CC(=C)C.C=NCC(=O)OC | C=C=C(C)COC(CN=C)OC | 105 ± 4 | 295 ± 4
C=CSC(=S)Br.CN/C(O)=C/F | CN/C(=C/F)OCCSC(=S)Br | -69 ± 4 | 222 ± 4
C/N=C/NC(C)=O.C=P | C=NC(NC(C)=O)PC | -78 ± 3 | 126 ± 3
C/N=C\c1ccco1.S | C/N=C\C1(S)CC=CO1 | 12 ± 3 | 221 ± 3
C=CC=C.C=NCF | C=CCCC/N=C\F | -111 ± 2 | 128 ± 2
C/N=C/NC(C)=O.C=P | C/N=C/N(CP)C(C)=O | -76 ± 3 | 200 ± 3
C1=CSCNO1.C1N=N[C@H]2O[C@@H]12 | C1=[S+]CNO[C@@H]1N1[N-]C[C@@H]2O[C@@H]21 | 76 ± 9 | 115 ± 4
C=CC/C=N/C.C=CO | C=CC[C@H](N=C)[C@H](C)O | -97 ± 3 | 147 ± 3
C/N=C\C#N.Nc1ccccc1 | C/N=C\C(=N)C1C=CC=CC1=N | 90 ± 4 | 161 ± 4
C/C(C=N)=N/S.N#CC(Br)Br | C/C(C=N)=N/SC(=N)C(Br)Br | -84 ± 3 | 168 ± 3
C=NCC#N.[SiH4] | CN([SiH3])CC#N | -155 ± 2 | 192 ± 2
C=NCc1ccc(C#N)cc1.Cl | C=NCc1ccc(C(=N)Cl)cc1 | -18 ± 4 | 148 ± 4
C1=CCC=C1.C=NCS(C)=O | CS(=O)C/N=C/C1C=CCC1 | -102 ± 3 | 158 ± 3
C/N=C/c1ccccc1.C=CO | CNC(CC=O)c1ccccc1 | -97 ± 4 | 59 ± 4
C/N=C/C(C)=O.Oc1ccccc1 | C=N[C@H](C(C)=O)[C@@H]1CC=CC=C1O | 46 ± 4 | 202 ± 4
Br.C/N=C/c1ccco1 | C/N=C/C1(Br)C=CCO1 | 0 ± 3 | 87 ± 3
C=COC.C=NCCO | COCCC/N=C/CO | -109 ± 3 | 147 ± 3
C=COC.C=NCOC(C)=O | COCCC/N=C/OC(C)=O | -101 ± 3 | 148 ± 3
C=NCC(F)(F)F.c1c[nH]cn1 | FC(F)(F)/C=N/CC1NC=CN1 | 45 ± 4 | 179 ± 4
C/N=C/c1ccc(OC)cc1.Cl | C/N=C/C1=CCC(Cl)(OC)C=C1 | 58 ± 4 | 146 ± 4
Br.C/N=C/NC(C)=O | C/N=C/NC(C)(O)Br | 18 ± 3 | 77 ± 2
C=CC=C.C=NCC(C)(C)C | C/C=C\C/C=N\CC(C)(C)C | -95 ± 3 | 225 ± 9
C/N=C\F.Oc1ccccc1 | CN[C@H](F)[C@H]1C=CC=CC1=O | 2 ± 3 | 101 ± 3
C=NCCl.c1cc[nH]c1 | C=N[C@H](Cl)[C@@H]1C=CCN1 | 19 ± 3 | 260 ± 3